[1,3] hydrogen shift, calculated (gas phase, no zero-point energy; closed-shell steps only)

(reaction energy, barrier; kcal/mol)
CC1(F)CNC(S)=N1>>CC1(F)CNC(=S)N1  -15.6 ± 0.6  28.4 ± 0.6
CC1(/N=C/S)CNO1>>CC1(NC=S)CNO1  -7.7 ± 0.6  30.4 ± 0.6
CC(=O)NC1=C[C@H]2CC[C@@H]1C2>>C/C(O)=N\C1=C[C@H]2CC[C@@H]1C2  12.0 ± 0.8  44.4 ± 0.8
CS(=O)C(O)CC=O>>[CH2-][S+](O)C(O)CC=O  29.4 ± 0.6  52.1 ± 0.6
CS(=O)CS(C)(=O)=O>>CS(=O)C=S(C)(=O)O  38.2 ± 0.6  56.7 ± 0.6
C=C(O)C(C)(C)CP>>CC(=O)C(C)(C)CP  -11.2 ± 0.6  56.9 ± 0.6
CSCS(C)(=O)=O>>CSC=S(C)(=O)O  42.5 ± 0.5  60.2 ± 0.5
CS(=O)(=O)Cc1ccco1>>CS(=O)(O)=Cc1ccco1  43.8 ± 0.7  61.2 ± 0.7
CS(=O)(=O)Cc1cccs1>>CS(=O)(O)=Cc1cccs1  43.4 ± 0.7  61.3 ± 0.7
CCC(O)C(C)=S>>CC/C(O)=C(/C)S  2.1 ± 0.5  61.7 ± 0.5
CS(=O)(=O)CC1CC1>>CS(=O)(O)=CC1CC1  48.4 ± 0.6  63.7 ± 0.6
C=C(C)CS(C)(=O)=O>>C=C(C)C=S(C)(=O)O  41.8 ± 0.6  65.6 ± 0.6
C/C(F)=C\N>>CC(F)C=N  -3.2 ± 0.3  67.8 ± 0.4
O=CCC(O)C(=O)O>>O=C(O)C(O)/C=C\O  7.0 ± 0.3  69.8 ± 0.3
O=CCC(O)[N+](=O)[O-]>>O=CC/C(O)=[N+](/[O-])O  10.5 ± 0.6  70.1 ± 0.6
CC(=O)C(O)CC=O>>C=C(O)C(O)CC=O  11.7 ± 0.3  70.4 ± 0.3
CN(N)[C@H]1C[C@H]1C(=S)CN>>CN([NH3+])[C-]1CC1C(=S)CN  64.4 ± 0.7  71.1 ± 0.7
CC(=O)C(O)CC=O>>C/C(O)=C(\O)CC=O  11.8 ± 0.3  72.5 ± 0.3
COC(C)C(=O)CF>>CO/C(C)=C(/O)CF  7.2 ± 0.6  72.7 ± 0.6
CN=C=C(C)CBr>>C=N/C=C(\C)CBr  -8.2 ± 0.5  74.4 ± 0.5
CC(=O)OC1=C[C@H]2CC[C@@H]1C2>>C=C(O)OC1=C[C@H]2CC[C@@H]1C2  25.8 ± 0.4  74.8 ± 0.5
CN1CCC(=O)N1C>>CN1CC=C(O)N1C  26.4 ± 0.6  76.1 ± 0.6
COC(=O)C(O)CC=O>>CO/C(O)=C(\O)CC=O  25.4 ± 0.4  77.3 ± 0.4